Calculated start, saddle point and product (gas phase, electronic energies; from a machine-learned potential, ±0.5 kcal/mol)

CC(=O)C(=N)C(C)O → C=C([O-])C(=[NH2+])C(C)O ([1,4] hydrogen shift)

17
reactant, positions in Å
C -1.52 2.27 -0.30
C -0.48 1.36 0.29
O -0.05 1.50 1.41
C 0.04 0.24 -0.58
N -0.33 0.20 -1.79
C 0.99 -0.73 0.08
C 0.27 -1.61 1.09
O 1.55 -1.51 -0.97
H -1.21 2.62 -1.28
H -2.45 1.71 -0.46
H -1.70 3.10 0.38
H 0.13 -0.59 -2.25
H 1.77 -0.15 0.59
H -0.51 -2.19 0.59
H 0.97 -2.30 1.56
H -0.18 -1.00 1.88
H 2.06 -2.22 -0.58

17
transition state, 46.8 kcal/mol above the reactant
C -1.54 2.08 -0.24
C -0.42 1.50 0.43
O 0.23 1.85 1.42
C 0.14 0.38 -0.42
N -0.11 0.57 -1.66
C 0.94 -0.75 0.12
C 0.13 -1.53 1.15
O 1.34 -1.54 -0.98
H -0.83 1.54 -1.56
H -2.33 1.39 -0.53
H -1.88 3.04 0.12
H 0.17 -0.13 -2.34
H 1.80 -0.29 0.61
H -0.75 -1.96 0.69
H 0.74 -2.33 1.56
H -0.16 -0.87 1.96
H 1.87 -2.27 -0.66

17
product, 32.5 kcal/mol relative to the reactant
C -1.61 2.06 0.07
C -0.40 1.50 0.43
O 0.35 1.71 1.42
C 0.07 0.43 -0.47
N -0.11 0.43 -1.76
C 0.90 -0.67 0.10
C 0.13 -1.41 1.18
O 1.28 -1.52 -0.98
H -0.62 1.19 -2.18
H -2.16 1.70 -0.79
H -2.07 2.81 0.69
H 0.23 -0.34 -2.31
H 1.76 -0.18 0.55
H -0.76 -1.87 0.76
H 0.76 -2.19 1.61
H -0.15 -0.71 1.96
H 1.76 -2.26 -0.63

Changing bonds at start, saddle and product (Å; atoms numbered as listed): C1-H9 1.09, 1.59, 2.60; N5-H9 2.63, 1.21, 1.01


CCC(C)(S)CCl → CCC(=S)CC.Cl (loss of hydrogen chloride)

18
reactant, positions in Å
C 1.50 0.64 1.33
C 0.86 0.66 -0.05
C -0.48 -0.07 -0.16
C -0.38 -1.51 0.33
S -1.78 0.72 0.86
C -0.93 -0.15 -1.62
Cl -1.11 1.44 -2.41
H 2.40 1.25 1.33
H 1.78 -0.37 1.63
H 0.81 1.04 2.08
H 0.72 1.69 -0.38
H 1.54 0.19 -0.77
H -0.17 -1.55 1.40
H -1.31 -2.05 0.16
H 0.42 -2.03 -0.19
H -1.81 1.87 0.19
H -0.20 -0.70 -2.20
H -1.90 -0.64 -1.69

18
transition state, 64.8 kcal/mol above the reactant
C 1.45 0.66 1.57
C 1.02 0.65 0.12
C -0.39 0.16 -0.12
C -0.38 -1.66 -0.08
S -1.71 0.82 0.83
C -0.73 -0.36 -1.36
Cl -1.90 1.90 -2.20
H 2.45 1.09 1.67
H 1.49 -0.34 2.00
H 0.76 1.26 2.17
H 1.02 1.67 -0.28
H 1.71 0.07 -0.49
H 0.13 -1.58 0.88
H -1.37 -2.07 0.06
H 0.26 -2.24 -0.75
H -2.12 1.44 -0.43
H 0.02 -0.47 -2.14
H -1.76 -0.57 -1.60

18
product, 7.8 kcal/mol relative to the reactant
C 1.31 0.94 2.21
C 1.27 0.52 0.75
C -0.08 0.48 0.10
C -0.40 -1.58 -1.27
S -1.44 0.95 0.85
C -0.09 -0.08 -1.30
Cl -3.79 0.18 -1.77
H 2.34 0.92 2.57
H 0.71 0.27 2.83
H 0.92 1.95 2.33
H 1.88 1.19 0.14
H 1.72 -0.47 0.62
H 0.32 -2.13 -0.66
H -1.40 -1.75 -0.87
H -0.37 -1.99 -2.28
H -3.00 0.51 -0.78
H 0.89 0.08 -1.75
H -0.83 0.43 -1.90

Bond lengths, start to saddle to product (Å; atoms in order): C3-C4 1.53, 1.83, 2.49; S5-H16 1.34, 1.46, 2.30; C6-Cl7 1.79, 2.68, 3.74; C4-C6 2.44, 1.86, 1.53; Cl7-H16 2.72, 1.85, 1.30


C[C@H](S)P[C@@H](C)O → CC(P)S.CC=O (loss of acetaldehyde)

18
reactant, positions in Å
C -1.62 -1.07 -0.91
C -1.40 0.34 -0.40
O -2.70 0.92 -0.28
P -0.51 0.45 1.25
C 1.24 0.70 0.69
C 1.79 -0.33 -0.29
S 2.21 0.75 2.23
H -2.20 -1.03 -1.84
H -2.17 -1.65 -0.18
H -0.67 -1.57 -1.11
H -0.81 0.91 -1.12
H -2.63 1.71 0.25
H -0.40 -0.93 1.52
H 1.27 1.69 0.24
H 1.74 -1.33 0.14
H 2.84 -0.11 -0.53
H 1.23 -0.31 -1.23
H 3.42 0.81 1.64

18
transition state, 51.1 kcal/mol above the reactant
C -1.69 -1.07 -1.35
C -1.65 0.35 -0.83
O -2.68 0.70 -0.01
P -0.50 0.66 0.63
C 1.36 0.70 0.79
C 2.00 -0.38 -0.07
S 1.71 0.52 2.56
H -2.52 -1.16 -2.05
H -1.85 -1.77 -0.53
H -0.77 -1.33 -1.88
H -1.43 1.07 -1.63
H -1.74 1.44 0.96
H -0.74 -0.52 1.34
H 1.68 1.69 0.47
H 1.66 -1.37 0.24
H 3.08 -0.35 0.03
H 1.74 -0.24 -1.12
H 2.97 0.99 2.52

18
product, 8.5 kcal/mol relative to the reactant
C -2.37 -1.17 -2.03
C -2.79 0.12 -1.39
O -3.21 0.21 -0.26
P 0.06 0.72 0.31
C 1.73 0.82 1.11
C 2.62 -0.29 0.57
S 1.56 0.76 2.91
H -2.91 -1.31 -2.97
H -2.55 -2.00 -1.36
H -1.31 -1.10 -2.28
H -2.70 1.02 -2.02
H -0.62 1.64 1.12
H -0.40 -0.41 1.02
H 2.14 1.79 0.83
H 2.20 -1.27 0.82
H 3.62 -0.23 1.01
H 2.72 -0.22 -0.51
H 2.86 0.86 3.20

Changing bonds at start, saddle and product (Å; atoms numbered as listed): C2-P4 1.87, 1.88, 3.37; O3-H12 0.96, 1.54, 3.28; P4-H12 2.66, 1.50, 1.41